Easiest reactions found, calculated (gas phase, electronic energies; reactants and products apart; closed-shell steps only; from a machine-learned potential, ±0.7 kcal/mol)

reaction, reaction energy, barrier (kcal/mol)
CN(O)C(C)(CCl)NO -> C/C(=[NH+]\CCl)N(C)[O-].O | -20.8 | 59.5
CN(O)C(C)(CCl)NO -> C=NC(C)(CCl)NO.O | -22.1 | 60.5
CN(O)C(C)(CCl)NO -> C=C(CCl)NO.CNO | +21.8 | 70.4
CN(O)C(C)(CCl)NO -> CN(C)C(O)(CCl)NO | -28.9 | 86.0
C1NOCO1.C=NCF -> FCNCN1COCO1 | -20.2 | 40.4
C1NOCO1.C=NCF -> C=[N+](CF)CONC[O-] | +32.5 | 61.8
C1NOCO1.C=NCF -> FCNCC1NOCO1 | -27.1 | 85.5
C=C(N)F.N#CC1CCS1 -> N=C(F)CC(=N)C1CCS1 | -19.1 | 28.7
C=C(N)F.N#CC1CCS1 -> CC(N)(F)N=C=C1CCS1 | -0.2 | 37.8
C=C(N)F.N#CC1CCS1 -> N=C(F)C/N=C/C1CCS1 | -11.2 | 41.3
C=C(N)F.N#CC1CCS1 -> NC(F)CN=C=C1CCS1 | +6.2 | 54.9
C=C(N)F.N#CC1CCS1 -> C=C(F)NC(=N)C1CCS1 | -13.7 | 56.2